Addition: 10 computed examples (electronic energies, gas phase; relative to separate molecules; closed-shell steps only; ±0.7 kcal/mol)

barrier, reaction energy in kcal/mol
C=P.O/C=C/Br → O=CC(Br)CP: 16.3, -36.7
O/C=C/OC(F)(F)F.O=CO → O=CC(OC(F)(F)F)C(O)O: 23.6, -11.5
C=C/C=C/O.O=P(O)(O)O → C=CC(C=O)P(O)(O)(O)O: 25.5, 13.0
C=CC=C.CC#C/C=C/O → C=C[C@@H](C)[C@@H](C#CC)C=O: 26.2, -25.6
C#C/C=C/O.C=[N+](C)[O-] → C#CC(C=O)[N+](C)(C)[O-]: 26.8, -3.3
C=P.O/C=C\c1ccncc1 → CPO/C=C\c1ccncc1: 29.4, -35.3
N#CC/C=C/O.c1ccoc1 → N#C/C=C\[C@@H](O)[C@@H]1CC=CO1: 40.7, -8.1
C=CO.Oc1ccccc1 → CC(O)Oc1ccccc1: 42.3, -21.4
N#C/C=C/O.c1c[nH]cn1 → N=C(/C=C/O)n1ccnc1: 59.6, -6.4
CC(=O)O.CP(C)/C=C/O → C[C@@H](O)O[C@@H](C=O)P(C)C: 68.1, 7.5